Computed reactions and their energies (gas phase, no zero-point energy; products apart; closed-shell steps only; ±0.4 kcal/mol)

Reactant: O[C@@]1(Br)[C@H]2CN21
Product: OC1=NCC1Br
Reaction energy: -31.5 kcal/mol

Reactant: O[C@@]1(Br)[C@H]2CN21
Product: Br.O=C1C2CN12
Reaction energy: 8.8 kcal/mol

Reactant: O[C@@]1(Br)[C@H]2CN21
Product: C=N/C=C(/O)Br
Reaction energy: -23.5 kcal/mol

Reactant: O[C@@]1(Br)[C@H]2CN21
Product: C=C/N=C(/O)Br
Reaction energy: -38.0 kcal/mol

Reactant: O[C@@]1(Br)[C@H]2CN21
Product: O=C(Br)C1CN1
Reaction energy: -32.9 kcal/mol

Reactant: O[C@@]1(Br)[C@H]2CN21
Product: O/C(Br)=[N+]1\[CH-]C1
Reaction energy: 38.5 kcal/mol

---

Reactant: C/C=C(C)/C(=C/Cl)C(=S)Br
Product: CC1=C(C(=S)Br)[C@@H](Cl)[C@@H]1C
Reaction energy: -2.4 kcal/mol

Reactant: C/C=C(C)/C(=C/Cl)C(=S)Br
Product: C=C[C@@]1(C)/C(=C/Cl)[C@]1(S)Br
Reaction energy: 25.5 kcal/mol

---

Reactant: N#[N+]c1cccc(C(F)(F)F)c1
Product: N#[N+]/C=C1\C=CC=C1C(F)(F)F
Reaction energy: 33.9 kcal/mol